Computed reactions, easiest found (electronic energies, gas phase; reactants and products apart; from a machine-learned potential)

**C=C(Cl)C(=N)O**

| product | barrier (kcal/mol) | reaction energy (kcal/mol) | kind |
|---|---|---|---|
| C=C(Cl)C(N)=O | 35.1 ± 0.4 | -11.7 ± 0.4 | [1,3] hydrogen shift |
| OC1=C(Cl)CN1 | 61.3 ± 0.4 | 28.7 ± 0.4 | ring closure (ring of 4) |
| C=C(Cl)C#N.O | 68.9 ± 0.4 | 14.2 ± 0.4 | loss of water |
| CC1(Cl)N=C1O | 77.8 ± 2.0 | 27.0 ± 0.4 |  |
| C=CCl.N=C=O | 81.9 ± 0.4 | 6.4 ± 0.4 | loss of isocyanic acid |
| C=C(O)C(=N)Cl | 97.8 ± 0.4 | 2.7 ± 0.4 |  |

**O=C([BH2-][N+]1=CCN2OC21)OCS**

| product | barrier (kcal/mol) | reaction energy (kcal/mol) | kind |
|---|---|---|---|
| O=C([BH2-][N+]1=CC[N+]([O-])=C1)OCS | 45.9 ± 2.2 | -6.1 ± 0.8 | ring opening |
| O=C([BH2-][N+]1=CC=NC1O)OCS | 50.6 ± 0.8 | -53.1 ± 0.8 |  |

**CCN/C(OC)=C(/S)CP**

| product | barrier (kcal/mol) | reaction energy (kcal/mol) | kind |
|---|---|---|---|
| CCNC(=O)C(C)(S)CP | 44.7 ± 2.1 | -38.8 ± 0.7 | [1,3] shift of a group |
| C=C.COC(=N)C(S)CP | 49.9 ± 0.7 | 9.2 ± 0.7 | loss of ethylene |
| CC/N=C(\OC)C(S)CP | 55.5 ± 0.7 | -7.6 ± 0.7 | [1,3] hydrogen shift |
| CCN=C=C(S)CP.CO | 56.2 ± 0.7 | 23.9 ± 0.7 | loss of methanol |

**C/C=N\CC#N.O=CC1=CC1=O**

| product | barrier (kcal/mol) | reaction energy (kcal/mol) | kind |
|---|---|---|---|
| C[C@H](/N=C/C#N)[C@@]1(O)C=C1C=O | 41.5 ± 0.8 | -15.7 ± 0.8 | addition |